Easiest reactions found, calculated (gas phase, electronic energies; products apart; closed-shell steps only)

# CSC[SiH3]
* C[SiH2]SC, reaction energy -26.4 ± 0.3 kcal/mol, activation energy 70.1 ± 0.3 kcal/mol
* C=[SiH2].CS, reaction energy +41.1 ± 0.3 kcal/mol, activation energy 73.8 ± 0.3 kcal/mol  (loss of methanethiol)
* C.C1[SiH2]S1, reaction energy -0.4 ± 0.3 kcal/mol, activation energy 80.3 ± 2.0 kcal/mol  (loss of methane)
* C=S.C[SiH3], reaction energy +23.1 ± 0.3 kcal/mol, activation energy 83.8 ± 0.4 kcal/mol
* CSC=[SiH2].[H][H], reaction energy +53.0 ± 0.3 kcal/mol, activation energy 87.9 ± 0.3 kcal/mol  (loss of hydrogen)

# C[Si](C)(C)CSCC1CC1
* C=CCCSC[Si](C)(C)C, reaction energy -5.4 ± 0.7 kcal/mol, activation energy 69.8 ± 2.1 kcal/mol

# CSCSCc1ccc(N)cc1
* CSCSCC1=CCC(=N)C=C1, reaction energy +29.3 ± 0.8 kcal/mol, activation energy 83.4 ± 0.8 kcal/mol  (hydrogen shift)

# CSCSCc1ccc(C)cc1
* C=C1C=CC(C)=CC1.CSC=S, reaction energy +45.0 ± 0.8 kcal/mol, activation energy 57.5 ± 0.8 kcal/mol
* C=C1C=CC(C)=CC1SCSC, reaction energy +28.9 ± 0.8 kcal/mol, activation energy 66.6 ± 2.2 kcal/mol  ([1,3] shift of a group)